Lowest calculated barriers found (electronic energies, gas phase; products apart; closed-shell steps only; from a machine-learned potential)

Reactant: CCCNCC
Product: C=C.CCCN
Reaction energy: +86 ± 2 kJ/mol
Barrier: 291 ± 2 kJ/mol

Reactant: CCCNCC
Product: C=CC.CCN
Reaction energy: +74 ± 2 kJ/mol
Barrier: 304 ± 2 kJ/mol

Reactant: CCCNCC
Product: C.C=NCCC
Reaction energy: +65 ± 2 kJ/mol
Barrier: 354 ± 9 kJ/mol